Lowest calculated barriers found (gas phase, no zero-point energy; reactants and products apart; closed-shell steps only)

C=N[C@H]1C[C@@]1(C(=C)C)[C@H](C)N
* C=N/C(C)=C(/C(=C)C)C(C)N, barrier 81.1 ± 2.1 kcal/mol, energy change -6.9 ± 0.8 kcal/mol

C=CC1=NOC(NC)C1=O
* C=Cc1nocc1O.C=N, barrier 58.6 ± 0.7 kcal/mol, energy change 18.3 ± 0.7 kcal/mol
* C=CC(N=O)C(=O)/C=N/C, barrier 60.5 ± 0.7 kcal/mol, energy change 30.8 ± 0.7 kcal/mol
* C=C/C(=N/O)C(=O)/C=N\C, barrier 66.8 ± 0.7 kcal/mol, energy change 18.2 ± 0.7 kcal/mol

BC.Nc1ccccn1
* CBC1C=NC(N)=CC1, barrier 14.1 ± 0.6 kcal/mol, energy change 2.2 ± 0.6 kcal/mol
* CBC1C=CCN=C1N, barrier 25.9 ± 0.7 kcal/mol, energy change -4.9 ± 0.6 kcal/mol
* CB[C@H]1C=C[C@H](N)N=C1, barrier 26.2 ± 0.6 kcal/mol, energy change 5.4 ± 0.6 kcal/mol
* CBC1C=CCC(N)=N1, barrier 36.6 ± 0.6 kcal/mol, energy change -3.9 ± 0.6 kcal/mol
* C[BH-]1[NH2+]C12C=CCC=N2, barrier 42.5 ± 0.6 kcal/mol, energy change -3.1 ± 0.6 kcal/mol

CN1[C@H](CO)[C@]1(C)CO
* CN[C@@](C)(CO)[C@H]1CO1, barrier 59.1 ± 0.6 kcal/mol, energy change 3.5 ± 0.6 kcal/mol
* C=C(CO)C(CO)NC, barrier 73.8 ± 0.7 kcal/mol, energy change -5.7 ± 0.6 kcal/mol
* CNC(C)(/C=C\O)CO, barrier 77.2 ± 0.7 kcal/mol, energy change -8.4 ± 0.6 kcal/mol
* C=O.C[C@@H]1[C@@H](CO)N1C, barrier 83.6 ± 0.6 kcal/mol, energy change 21.8 ± 0.6 kcal/mol
* C=O.CN1CC1(C)CO, barrier 83.6 ± 0.6 kcal/mol, energy change 20.6 ± 0.6 kcal/mol

C=C(C)C(O)C(C)=C(C)C
* CC(C)=C(C)C1OC1(C)C, barrier 65.3 ± 0.5 kcal/mol, energy change 4.5 ± 0.4 kcal/mol

CC1=NC2=C=C(C1)PC=N2
* CC1=NC2=NC3PC(=C23)C1, barrier 4.4 ± 0.7 kcal/mol, energy change -24.4 ± 0.7 kcal/mol
* C=C1CC2=CC(=N1)N=CP2, barrier 45.8 ± 0.7 kcal/mol, energy change -15.7 ± 0.7 kcal/mol
* CC12C=NC3=C(C(=P)C1)N32, barrier 81.8 ± 2.2 kcal/mol, energy change 2.4 ± 0.8 kcal/mol

NC1CPSC1
* [NH3+]C1[CH-]PSC1, barrier 62.9 ± 0.4 kcal/mol, energy change 53.1 ± 0.4 kcal/mol
* [NH3+]C1[CH-]SPC1, barrier 65.3 ± 0.4 kcal/mol, energy change 57.9 ± 0.4 kcal/mol
* NC1C[PH](=S)C1, barrier 66.5 ± 2.0 kcal/mol, energy change 5.3 ± 0.4 kcal/mol
* NC(C=P)CS, barrier 73.7 ± 0.4 kcal/mol, energy change 32.5 ± 0.4 kcal/mol
* C=C(N)CPS, barrier 79.4 ± 0.4 kcal/mol, energy change 11.7 ± 0.4 kcal/mol
* CPSCC=N, barrier 97.9 ± 0.4 kcal/mol, energy change 15.1 ± 0.4 kcal/mol
* CSPCC=N, barrier 102.1 ± 0.4 kcal/mol, energy change 17.0 ± 0.4 kcal/mol

C=COC.Nc1ccccn1
* CO[C@H]1C[C@H]2C=C[C@@H]1N=C2N, barrier 32.3 ± 0.8 kcal/mol, energy change -5.1 ± 0.8 kcal/mol
* CO[C@H]1C[C@@H]2C=C[C@@]1(N)N=C2, barrier 38.6 ± 0.8 kcal/mol, energy change 4.0 ± 0.8 kcal/mol
* COCCC1C=CC=NC1=N, barrier 48.7 ± 0.8 kcal/mol, energy change 7.7 ± 0.8 kcal/mol
* COCCNc1ccccn1, barrier 64.1 ± 0.8 kcal/mol, energy change -13.6 ± 0.8 kcal/mol
* C=COCC1C=CCC(N)=N1, barrier 74.2 ± 0.8 kcal/mol, energy change 4.1 ± 0.8 kcal/mol
* C=C(OC)C1C=CNC(N)=C1, barrier 75.3 ± 0.8 kcal/mol, energy change 8.6 ± 0.8 kcal/mol

COCCC(O)C(C)C
* COC/C=C\C(C)C.O, barrier 71.8 ± 0.4 kcal/mol, energy change 17.2 ± 0.4 kcal/mol
* COCCC=C(C)C.O, barrier 73.7 ± 0.4 kcal/mol, energy change 14.0 ± 0.4 kcal/mol
* CCC.COCCC=O, barrier 93.1 ± 0.4 kcal/mol, energy change 16.9 ± 0.4 kcal/mol
* CC(C)C=O.CCOC, barrier 94.2 ± 0.4 kcal/mol, energy change 15.1 ± 0.4 kcal/mol
* C.C=CC(O)CCOC, barrier 96.7 ± 2.0 kcal/mol, energy change 24.6 ± 0.4 kcal/mol
* C.CC(C)C(=O)CCO, barrier 98.6 ± 0.4 kcal/mol, energy change -5.3 ± 0.4 kcal/mol
* CCC.COC/C=C/O, barrier 113.6 ± 0.4 kcal/mol, energy change 25.2 ± 0.4 kcal/mol

N=NC1=CC1.NC1=NS1
* N=C=NSC1C/C1=N/N, barrier 22.7 ± 0.6 kcal/mol, energy change -56.7 ± 0.6 kcal/mol
* NC1=NC2CC2=NNS1, barrier 25.0 ± 2.1 kcal/mol, energy change -65.7 ± 0.6 kcal/mol

C/C=C/N1CO1.C=c1ocn/c1=C/Cl
* C=C1OC=N[C@]12OCN=C[C@H](C)[C@@H]2Cl, barrier 18.1 ± 2.2 kcal/mol, energy change -73.7 ± 1.0 kcal/mol

Cl.Sc1ccccn1
* SC1=CC=CC(Cl)N1, barrier 15.4 ± 0.6 kcal/mol, energy change 8.2 ± 0.6 kcal/mol
* SC1=NC(Cl)C=CC1, barrier 40.0 ± 0.6 kcal/mol, energy change 12.6 ± 0.6 kcal/mol
* SC1(Cl)C=CCC=N1, barrier 41.0 ± 0.6 kcal/mol, energy change 19.7 ± 0.6 kcal/mol
* SC1=NCC=CC1Cl, barrier 48.5 ± 0.6 kcal/mol, energy change 15.3 ± 0.6 kcal/mol
* SC1(Cl)CC=CC=N1, barrier 49.2 ± 0.7 kcal/mol, energy change 18.9 ± 0.6 kcal/mol
* S[C@H]1C=C[C@H](Cl)C=N1, barrier 53.6 ± 0.6 kcal/mol, energy change 19.8 ± 0.6 kcal/mol